Calculated reactions, lowest barriers found (gas phase, no zero-point energy; relative to separate molecules; closed-shell steps only; ±4 kJ/mol)

{
 "reactant": "CC(C#N)CO.CC1=NCP1Br",
 "reactions_kj_mol": [
  {
   "product": "C/C=N/CP(Br)OCC(C)C#N",
   "reaction_energy": -138,
   "barrier": 260
  }
 ]
}